Computed reactant, transition state and product (gas phase, no zero-point energy; ±0.7 kcal/mol)

CSN(C)C(C)C(F)=C=C=O → C=S.CNC(C)C(F)=C=C=O

Start (Å)
C 0.69 -0.58 -2.75
S 0.24 -1.56 -1.31
N 0.26 -0.36 -0.11
C 1.36 -0.50 0.84
C -1.04 -0.06 0.48
C -1.40 -0.92 1.69
C -1.14 1.42 0.79
F -2.25 1.68 1.49
C -0.34 2.42 0.44
C 0.75 2.36 -0.28
O 1.73 2.52 -0.88
H -0.08 0.14 -2.99
H 1.64 -0.08 -2.58
H 0.80 -1.29 -3.58
H 1.34 0.33 1.54
H 1.33 -1.44 1.40
H 2.30 -0.46 0.29
H -1.78 -0.25 -0.30
H -2.43 -0.74 1.99
H -0.75 -0.71 2.54
H -1.30 -1.97 1.42

Saddle point (Å), 53.7 kcal/mol above the start
C 0.38 -0.82 -2.67
S -0.01 -1.89 -1.36
N 0.25 -0.43 -0.21
C 1.39 -0.60 0.70
C -1.00 0.05 0.40
C -1.43 -0.77 1.61
C -0.92 1.53 0.70
F -2.01 1.91 1.37
C -0.01 2.44 0.38
C 1.13 2.45 -0.25
O 2.15 2.63 -0.77
H -0.46 -0.59 -3.33
H 0.48 0.01 -1.32
H 1.31 -1.04 -3.18
H 1.51 0.29 1.32
H 1.25 -1.47 1.33
H 2.28 -0.74 0.09
H -1.75 -0.05 -0.39
H -2.42 -0.48 1.92
H -0.74 -0.63 2.44
H -1.44 -1.82 1.33

Product (Å), 16.4 kcal/mol from the start
C -0.48 -2.12 -3.59
S -0.52 -2.38 -2.01
N 0.63 -0.10 -0.04
C 1.64 -0.19 1.01
C -0.71 0.21 0.39
C -1.18 -0.74 1.50
C -0.94 1.65 0.80
F -2.20 1.83 1.21
C -0.13 2.70 0.75
C 1.11 2.89 0.40
O 2.19 3.23 0.14
H -1.18 -1.46 -4.09
H 0.92 0.54 -0.77
H 0.27 -2.58 -4.23
H 1.61 0.63 1.73
H 1.54 -1.12 1.55
H 2.62 -0.18 0.53
H -1.37 0.06 -0.47
H -2.23 -0.59 1.71
H -0.62 -0.58 2.42
H -1.03 -1.76 1.17

Bond lengths, start to saddle to product (Å; atoms in order): C1–H13 1.09, 1.59, 4.12; S2–N3 1.70, 1.87, 3.22; N3–H13 2.84, 1.21, 1.01


C#CP1CCC1=O → O=C1C=C=PCC1 ([1,3] shift of a group)

Start (Å)
C 1.06 1.83 1.86
C 0.50 1.54 0.82
P -0.35 1.24 -0.69
C 0.45 -0.39 -1.19
C -0.50 -1.26 -0.35
C -1.47 -0.15 0.03
O -2.54 -0.17 0.56
H 1.55 2.08 2.77
H 0.33 -0.53 -2.26
H 1.51 -0.47 -0.93
H -0.03 -1.63 0.56
H -0.98 -2.10 -0.86

Saddle point (Å), 40.1 kcal/mol above the start
C 0.31 1.22 1.61
C 0.18 1.60 0.43
P -0.21 1.47 -1.25
C 0.55 -0.26 -1.25
C -0.22 -1.00 -0.16
C -1.06 0.01 0.59
O -2.12 0.04 1.09
H 0.68 1.11 2.60
H 0.36 -0.71 -2.23
H 1.62 -0.24 -1.08
H 0.40 -1.54 0.56
H -0.94 -1.70 -0.58

Product (Å), 2.4 kcal/mol from the start
C -0.15 1.18 1.26
C 0.06 1.81 0.12
P 0.19 1.52 -1.51
C 0.70 -0.25 -1.11
C -0.42 -0.87 -0.26
C -0.73 -0.19 1.09
O -1.28 -0.79 1.98
H 0.26 1.45 2.23
H 0.80 -0.80 -2.05
H 1.66 -0.28 -0.59
H -0.19 -1.90 -0.00
H -1.35 -0.88 -0.84

Changing bonds at start, saddle and product (Å; atoms numbered as listed): P3–C6 1.92, 2.49, 3.25; C1–C6 3.69, 2.09, 1.50


NCC[C@@H]1C[C@@H](CS)C1=O → NCCCCC1CSC1=O

Start (Å)
N -1.28 1.12 3.48
C -1.17 0.41 2.21
C -0.40 1.13 1.12
C -0.32 0.32 -0.16
C 0.58 -0.95 -0.18
C 1.37 -0.40 -1.40
C 1.25 -1.13 -2.73
S -0.46 -1.39 -3.29
C 0.54 0.88 -1.29
O 0.60 1.94 -1.84
H -1.73 2.01 3.35
H -0.35 1.32 3.85
H -0.71 -0.56 2.41
H -2.18 0.20 1.86
H 0.62 1.35 1.47
H -0.87 2.09 0.90
H -1.33 0.11 -0.55
H 0.05 -1.89 -0.36
H 1.19 -1.05 0.71
H 2.43 -0.22 -1.20
H 1.70 -0.52 -3.52
H 1.77 -2.08 -2.71
H -0.74 -2.43 -2.50

Saddle point (Å), 63.0 kcal/mol above the start
N -1.27 1.20 3.29
C -1.17 0.26 2.18
C -0.66 0.85 0.87
C -0.55 -0.21 -0.21
C 0.71 -1.08 -0.19
C 1.51 -0.42 -1.34
C 1.39 -1.14 -2.67
S -0.32 -0.74 -3.23
C 0.56 0.78 -1.51
O 0.57 1.94 -1.59
H -1.89 1.97 3.05
H -0.37 1.62 3.49
H -0.51 -0.55 2.50
H -2.15 -0.18 2.02
H 0.31 1.33 1.03
H -1.34 1.64 0.53
H -1.49 -0.75 -0.31
H 0.50 -2.12 -0.41
H 1.24 -1.02 0.76
H 2.52 -0.10 -1.09
H 2.09 -0.75 -3.39
H 1.54 -2.21 -2.56
H -0.65 -0.07 -1.61

Product (Å), -15.3 kcal/mol from the start
N 0.49 1.02 3.24
C 0.04 0.14 2.17
C -0.84 0.78 1.10
C -1.39 -0.21 0.08
C -0.34 -1.02 -0.67
C 0.69 -0.18 -1.42
C 1.65 -0.99 -2.31
S 1.04 -0.21 -3.85
C 0.09 0.62 -2.58
O -0.73 1.48 -2.64
H -0.31 1.42 3.71
H 1.00 1.80 2.85
H 0.93 -0.30 1.71
H -0.50 -0.69 2.63
H -0.27 1.57 0.60
H -1.68 1.28 1.60
H -2.06 -0.91 0.59
H -0.83 -1.68 -1.39
H 0.21 -1.66 0.02
H 1.22 0.49 -0.74
H 2.70 -0.79 -2.14
H 1.46 -2.06 -2.30
H -2.00 0.34 -0.64

Changing bonds at start, saddle and product (Å; atoms numbered as listed): C4–C9 1.53, 1.97, 3.15; S8–H23 1.34, 1.78, 4.46; C4–H23 3.63, 1.41, 1.09; S8–C9 3.20, 2.45, 1.79